Calculated start, saddle point and product (gas phase, electronic energies; machine-learned potential, ±0.6 kcal/mol)

C=NOC1CC(Br)=CO1 → BrC1=C[C@@H]2ONC[C@H]1O2

Start (Å)
C -2.56 -0.22 -0.99
N -1.34 -0.17 -0.63
O -1.22 -0.49 0.73
C 0.09 -0.23 1.16
C 1.19 -0.86 0.29
C 1.82 0.36 -0.31
Br 3.15 0.30 -1.62
C 1.29 1.45 0.23
O 0.33 1.18 1.17
H -2.76 -0.01 -2.02
H -3.36 -0.46 -0.29
H 0.09 -0.57 2.19
H 0.75 -1.52 -0.46
H 1.89 -1.43 0.89
H 1.50 2.49 0.06

Saddle point (Å), 50.8 kcal/mol above the start
C -1.20 0.33 -0.93
N -1.16 -0.97 -0.58
O -1.28 -1.04 0.87
C -0.07 -0.51 1.37
C 1.05 -0.90 0.37
C 1.38 0.31 -0.26
Br 2.53 0.48 -1.72
C 0.39 1.23 0.06
O -0.11 0.92 1.32
H -1.13 0.50 -2.00
H -1.81 0.99 -0.34
H 0.02 -0.83 2.40
H 0.13 -1.29 -0.51
H 1.75 -1.70 0.55
H 0.37 2.27 -0.20

Product (Å), -0.1 kcal/mol from the start
C -1.03 0.57 -0.81
N -1.25 -0.85 -0.55
O -1.11 -1.16 0.84
C 0.02 -0.53 1.42
C 1.28 -0.81 0.62
C 1.36 0.18 -0.26
Br 2.55 0.39 -1.69
C 0.18 1.10 -0.05
O -0.12 0.87 1.33
H -0.92 0.67 -1.89
H -1.91 1.13 -0.49
H 0.03 -0.84 2.46
H -0.51 -1.38 -1.01
H 1.89 -1.69 0.70
H 0.38 2.16 -0.20

Changing bonds at start, saddle and product (Å; atoms numbered as listed): C5-H13 1.09, 1.33, 2.48; C1-C8 4.37, 2.08, 1.53; N2-H13 2.49, 1.33, 1.02